Calculated reaction energies (electronic energies, gas phase; reactants and products apart; closed-shell steps only)

Reactant: C=C(C)CPC.O=c1ccc(O)ns1
Product: CPCC(C)(C)n1sc(=O)ccc1=O
Reaction energy: -68 ± 4 kJ/mol

Reactant: C=C(C)CPC.O=c1ccc(O)ns1
Product: CP/C=C(/C)CC1CC(O)=NSC1=O
Reaction energy: -76 ± 4 kJ/mol

Reactant: C=C(C)CPC.O=c1ccc(O)ns1
Product: C=C(CPC)CC1(O)C=CC(O)=NS1
Reaction energy: -1 ± 4 kJ/mol


Reactant: C[C@@H](CS[C@H](C)O)ON
Product: CC(CS)ON.CC=O
Reaction energy: 68 ± 3 kJ/mol

Reactant: C[C@@H](CS[C@H](C)O)ON
Product: CC(=O)CSC(C)O.N
Reaction energy: -138 ± 3 kJ/mol


Reactant: C/C=C(\O)OCC
Product: C=C.CCC(=O)O
Reaction energy: -33 ± 1 kJ/mol

Reactant: C/C=C(\O)OCC
Product: CC=C=O.CCO
Reaction energy: 71 ± 1 kJ/mol

Reactant: C/C=C(\O)OCC
Product: CCOC(=O)CC
Reaction energy: -108 ± 1 kJ/mol

Reactant: C/C=C(\O)OCC
Product: CCC(C)C(=O)O
Reaction energy: -142 ± 1 kJ/mol

Reactant: C/C=C(\O)OCC
Product: CC#CO.CCO
Reaction energy: 192 ± 1 kJ/mol